Loss of hydrogen sulfide, calculated (electronic energies, gas phase; products apart; closed-shell steps only; from a machine-learned potential, ±2 kJ/mol)

reaction energy in kJ/mol
- C/C(N)=C(/C)C(C)(N)S → CC(=N)/C(C)=C(\C)N.S: 35
- OCC[C@@]1(S)O[C@@H]1S → O=CC(=S)CCO.S: -8
- C/C(=C(/N)O)C(F)S → C/C(=C\F)C(N)=O.S: -10
- C/C(P)=C(\O)NS → CC(=P)C(=N)O.S: -2
- C=C(CC)C(C)CS → C=C(C)C(=C)CC.S: 69
- CC(C)=C=C(O)CCS → C=CC(O)=C=C(C)C.S: 80